Computed reactions, easiest found (electronic energies, gas phase; reactants and products apart; machine-learned potential)

**CCC1(C=O)NCC1=N**

| product | barrier (kcal/mol) | reaction energy (kcal/mol) | kind |
|---|---|---|---|
| CC/C(=C/O)NCC#N | 41.0 ± 0.6 | -10.0 ± 0.6 |  |
| CCC1(C=O)N[C]CN1 | 41.8 ± 2.1 | +16.4 ± 0.6 | [1,2] shift of a group |
| C=C=N.CCC(=N)C=O | 58.0 ± 2.1 | +17.4 ± 0.6 | retro-[2+2] cycloaddition |
| CC/C(=C/O)NC=C=N | 58.8 ± 0.6 | +16.2 ± 0.6 |  |
| CC/C(=C/O)C(=N)C=N | 66.9 ± 2.1 | -4.6 ± 0.6 |  |
| CCC(C=O)NCC#N | 79.7 ± 0.6 | -16.2 ± 0.6 |  |
| CC[C@]1(C=O)N2C[C@@]21N | 83.7 ± 0.7 | +23.5 ± 0.6 |  |
| CCC1(C=O)NC=C1N | 88.5 ± 0.6 | +6.9 ± 0.6 | [1,3] hydrogen shift |

**CC(C(=O)O)c1cccs1**

| product | barrier (kcal/mol) | reaction energy (kcal/mol) | kind |
|---|---|---|---|
| C/C=C1/CC=CS1.O=C=O | 45.1 ± 0.7 | +12.5 ± 0.7 | loss of carbon dioxide |
| C/C=C1/C=CCS1.O=C=O | 63.5 ± 0.7 | +8.2 ± 0.7 | loss of carbon dioxide |
| CCc1cccs1.O=C=O | 75.0 ± 0.7 | -5.6 ± 0.7 | loss of carbon dioxide |
| CC(=C=O)c1cccs1.O | 82.9 ± 0.7 | +35.3 ± 0.7 | loss of water |
| C/C(C(=O)O)=C1/C=CCS1 | 97.8 ± 0.7 | +9.2 ± 0.7 | [1,5] hydrogen shift |

**CCC(C#N)(C=O)P(C)C**

| product | barrier (kcal/mol) | reaction energy (kcal/mol) | kind |
|---|---|---|---|
| CCC(=C=N)P(C)C.[C-]#[O+] | 52.8 ± 0.7 | +22.7 ± 0.7 | loss of carbon monoxide |
| C=PC.CCC(=C=N)C=O | 56.1 ± 0.7 | +49.5 ± 0.7 |  |
| CCC(=C=O)C#N.CPC | 56.5 ± 0.8 | +28.1 ± 0.7 |  |
| C=C.CP(C)/C(C#N)=C\O | 57.0 ± 0.7 | +25.5 ± 0.7 | loss of ethylene |
| C=C.CP(C)C(=C=N)C=O | 65.0 ± 0.7 | +43.0 ± 0.7 | loss of ethylene |

**CS(=O)C(CC(N)=O)C(=O)O**

| product | barrier (kcal/mol) | reaction energy (kcal/mol) | kind |
|---|---|---|---|
| CS(=O)C1CC(N)(O)OC1=O | 35.4 ± 0.8 | +6.8 ± 0.8 |  |
| C[S+](O)/C(CC(N)=O)=C(\[O-])O | 48.0 ± 0.8 | +12.9 ± 0.8 | [1,3] hydrogen shift |
| CS(=O)C(CC(=N)O)C(=O)O | 48.3 ± 0.8 | +14.3 ± 0.8 | [1,3] hydrogen shift |
| [CH2-][S+](O)C(CC(N)=O)C(=O)O | 52.0 ± 0.8 | +29.6 ± 0.8 | [1,3] hydrogen shift |
| CS(=O)C1CC(=O)NC1(O)O | 56.1 ± 0.8 | +5.5 ± 0.8 |  |

**C=COC1=CNC1(O)C=C**

| product | barrier (kcal/mol) | reaction energy (kcal/mol) | kind |
|---|---|---|---|
| C=CO/C(C=N)=C(\O)C=C | 22.8 ± 0.7 | -23.8 ± 0.7 | ring opening |
| C=CO/C(C=N)=C(/O)C=C | 29.3 ± 0.7 | -28.9 ± 0.7 | ring opening |
| C=CO/C=C/NC(=O)C=C | 54.1 ± 0.7 | -34.5 ± 0.7 |  |
| C=CO[C@]12C=N[C@@]1(O)[C@H]2C | 57.9 ± 0.7 | +15.2 ± 0.7 |  |
| C#C.C=CC1(O)NCC1=O | 59.8 ± 0.8 | +16.4 ± 0.7 | loss of acetylene |

**C#CCC(C(=C)C)C(=O)O**

| product | barrier (kcal/mol) | reaction energy (kcal/mol) | kind |
|---|---|---|---|
| C=C=CC/C(C)=C/C(=O)O | 33.9 ± 0.4 | -3.3 ± 0.4 | [3,3] sigmatropic shift |
| C#CCC=C(C)C.O=C=O | 40.9 ± 0.4 | -5.5 ± 0.4 | loss of carbon dioxide |
| C#CCCC(=C)C.O=C=O | 76.3 ± 0.4 | -5.2 ± 0.4 | loss of carbon dioxide |
| C#CCC(=C=O)C(=C)C.O | 82.1 ± 0.4 | +34.5 ± 0.4 | loss of water |

**CC#CC(Cl)NC(C)=N**

| product | barrier (kcal/mol) | reaction energy (kcal/mol) | kind |
|---|---|---|---|
| CC#C/C=N/C(C)=N.Cl | 32.7 ± 0.7 | +17.5 ± 0.6 | loss of hydrogen chloride |
| CC1=CC(Cl)NC(C)=N1 | 73.8 ± 0.7 | -39.4 ± 0.6 |  |
| C=C=C=CCl.CC(=N)N | 74.5 ± 0.6 | +30.9 ± 0.6 |  |
| C/C=C(Cl)/C=N/C(C)=N | 82.5 ± 0.6 | -14.1 ± 0.6 |  |
| CC#CC(Cl)/N=C(/C)N | 87.1 ± 0.6 | +0.2 ± 0.6 |  |
| C#CC.CC(=N)/N=C\Cl | 89.8 ± 2.1 | +24.7 ± 0.6 |  |
| C/C=C1\C(Cl)N1C(C)=N | 89.9 ± 0.7 | +13.5 ± 0.6 |  |

**C=C(N)C(=O)S.NC(O)(O)C=S**

| product | barrier (kcal/mol) | reaction energy (kcal/mol) | kind |
|---|---|---|---|
| C=C(N)C(=O)S.NC(=O)C=S.O | 31.0 ± 0.9 | -4.8 ± 0.8 | loss of water |
| CC(=N)C(=O)S.OC1(O)NC1S | 43.1 ± 0.9 | +15.3 ± 0.8 |  |

**C=N/C(=N/N)C1CNO1**

| product | barrier (kcal/mol) | reaction energy (kcal/mol) | kind |
|---|---|---|---|
| C=N/C(=C/CNO)N=N | 35.8 ± 0.6 | -2.9 ± 0.6 |  |
| C=N/C(=C\CN[O-])N=[NH2+] | 37.1 ± 2.1 | +15.0 ± 2.1 | ring opening |
| C1=CON1.CN=C=NN | 65.2 ± 0.6 | +33.1 ± 0.6 |  |

**O=C(O)C(S)CBr**

| product | barrier (kcal/mol) | reaction energy (kcal/mol) | kind |
|---|---|---|---|
| OC1(O)SC1CBr | 35.8 ± 0.5 | +24.1 ± 0.5 |  |
| O.O=C1SC1CBr | 54.3 ± 0.5 | +34.6 ± 0.5 | loss of water |
| Br.C=C(S)C(=O)O | 61.0 ± 0.5 | +18.0 ± 0.5 | loss of hydrogen bromide |
| OC(O)=C(S)CBr | 69.7 ± 0.5 | +17.2 ± 0.5 | [1,3] hydrogen shift |
| O.O=C=C(S)CBr | 76.6 ± 0.5 | +35.9 ± 0.5 | loss of water |
| C=CS.O=C(O)Br | 78.2 ± 0.5 | +28.4 ± 0.5 |  |
| CBr.O=C(O)C=S | 93.3 ± 0.5 | +27.6 ± 0.5 | loss of bromomethane |

**CCN[C@]1(CC)O[C@H]1N**

| product | barrier (kcal/mol) | reaction energy (kcal/mol) | kind |
|---|---|---|---|
| CC/N=C(\CC)C(N)O | 26.5 ± 0.6 | -15.4 ± 0.6 |  |
| CCNC(N)(C=O)CC | 29.6 ± 0.6 | -12.2 ± 0.6 |  |
| CCNC(O)(C=N)CC | 32.9 ± 0.6 | -12.0 ± 0.6 |  |
| CCOC(N)C(=N)CC | 90.6 ± 0.7 | -8.7 ± 0.6 |  |

**CC1=NCC[C@]12O[C@@H]2Cl**

| product | barrier (kcal/mol) | reaction energy (kcal/mol) | kind |
|---|---|---|---|
| CC1=NCCC1(Cl)C=O | 32.7 ± 0.6 | -19.7 ± 0.6 |  |
| CC1=NCC=C1C(O)Cl | 55.8 ± 0.7 | -17.6 ± 0.6 |  |
| CC1=C(C(O)Cl)CC=N1 | 62.0 ± 0.7 | -16.0 ± 0.6 |  |
| C=C1NCC[C@]12O[C@@H]2Cl | 74.0 ± 0.6 | +8.7 ± 0.6 | [1,3] hydrogen shift |
| CC1=C(OCCl)CC=N1 | 76.1 ± 0.7 | -2.9 ± 0.6 |  |